Computed barriers for different R in [R]C=CC(=O)OC with hydrogen fluoride (addition) (gas phase, no zero-point energy; relative to separate molecules; lowest routes found)

R = chloro: COC(=O)/C=C/Cl.F → COC(=O)CC(F)Cl

barrier, eV
COC(=O)/C=C/N.F → COC(=O)CC(N)F: 1.41 ± 0.02
COC(=O)/C=C/NC(C)=O.F → COC(=O)CC(F)NC(C)=O: 1.71 ± 0.03
COC(=O)/C=C/SC.F → COC(=O)CC(F)SC: 1.78 ± 0.03
COC(=O)/C=C/CO.F → COC(=O)CC(F)CO: 1.82 ± 0.03
COC(=O)/C=C/C1CCC1.F → COC(=O)CC(F)C1CCC1: 1.87 ± 0.03
COC(=O)/C=C/[Si](C)(C)C.F → COC(=O)CC(F)[Si](C)(C)C: 1.93 ± 0.03
C=CC/C=C/C(=O)OC.F → C=CCC(F)CC(=O)OC: 1.95 ± 0.03
COC(=O)/C=C/c1cccs1.F → COC(=O)CC(F)c1cccs1: 1.97 ± 0.04
COC(=O)/C=C/CCO.F → COC(=O)CC(F)CCO: 2.00 ± 0.03
C=CC(=O)OC.F → COC(=O)CCF: 2.05 ± 0.02
COC(=O)/C=C/C1CO1.F → COC(=O)C[C@H](F)[C@@H]1CO1: 2.06 ± 0.03
COC(=O)/C=C/c1ccco1.F → COC(=O)CC(F)c1ccco1: 2.07 ± 0.04
COC(=O)/C=C/c1ccc(C#N)cc1.F → COC(=O)CC(F)c1ccc(C#N)cc1: 2.08 ± 0.05
COC(=O)/C=C/c1ccc(C(F)(F)F)cc1.F → COC(=O)CC(F)c1ccc(C(F)(F)F)cc1: 2.11 ± 0.05
COC(=O)/C=C/Cl.F → COC(=O)CC(F)Cl: 2.14 ± 0.02
COC(=O)/C=C/C(=O)OC.F → COC(=O)CC(F)C(=O)OC: 2.25 ± 0.03